Calculated reactions, lowest barriers found (electronic energies, gas phase; relative to the pair in contact)

reaction, reaction energy, barrier (kcal/mol)
O=CC1=CCC1.[Br-] >> [CH-]=C(C=O)CCBr  +42 ± 1  50 ± 1
O=CC1=CCC1.[Br-] >> [O-]C1CC/C1=C\Br  +44 ± 1  74 ± 2
O=CC1=CCC1.[Br-] >> [CH2-]C/C(C=O)=C\Br  +62 ± 2  77 ± 2